Loss of ethane, calculated reaction energy (electronic energies, gas phase; products apart; closed-shell steps only)

(reaction energy; kJ/mol)
- C=C(C)OC(N)(O)CC → C=C(C)OC(N)=O.CC: -32 ± 3
- CC/C(S)=C(\Cl)N(C)C → CC.CN(C)C(Cl)=C=S: +145 ± 3
- CCC(C)(S)CO → CC.CC(=S)CO: +75 ± 2
- C=C[C@@](C)(CC)[C@H](C)[SiH2]C → C=C=C(C)C(C)[SiH2]C.CC: +115 ± 3
- CCC1N[SiH2]1 → C1=N[SiH2]1.CC: +99 ± 1
- CCC[C@@H](C)[C@](C)(O)CC → CC.CCCC(C)C(C)=O: +29 ± 2
- CCC(O)C(C)(O)O → CC.CC(O)(O)C=O: +78 ± 1
- CCC(=N)C(C)(Cl)CCl → CC.CC(Cl)(C#N)CCl: +50 ± 3
- CCC(N)(N)CC(C)=O → CC.CC(=O)CC(=N)N: +39 ± 3
- CC/C(N)=C(\N)C(C)(C)N → CC.CC(C)(N)C(N)=C=N: +123 ± 3